Calculated reactions (gas phase, no zero-point energy; relative to separate molecules; from a machine-learned potential)

Start: F[C@]1(Cl)[C@H]2CO[C@H]21

| product | barrier (kJ/mol) | kind |
|---|---|---|
| FC1=CCOC1Cl | 57 ± 2 |  |


Start: FC1C=C1C(=S)C#CCl

| product | barrier (kJ/mol) | kind |
|---|---|---|
| F/C=C/C1=C(C#CCl)S1 | 116 ± 3 |  |
| FSC(C#CCl)=C1C=C1 | 234 ± 3 | [1,5] shift of a group |
| FC1=CC/1=C(/S)C#CCl | 255 ± 3 | [1,5] hydrogen shift |
| F[C@H]1C2=C3SC3=C(Cl)[C@H]21 | 331 ± 3 |  |


Start: BCC(=C)C=N

| product | barrier (kJ/mol) | kind |
|---|---|---|
| CC1(C=N)BC1 | 83 ± 2 |  |
| N=CC1CBC1 | 133 ± 2 |  |
| BCC1=CNC1 | 218 ± 2 | ring closure (ring of 4) |


Start: C/C=N/N.O=CC12C=C1O2

| product | barrier (kJ/mol) | kind |
|---|---|---|
| C[C@H](N=N)[C@@H](O)[C@]12C=C1O2 | 59 ± 3 | addition |
| C/C=N/N[C@H](O)[C@@]12C=C1O2 | 104 ± 3 | addition |


Start: C[C@H](F)[C@](C)(N)C#CN=O

| product | barrier (kJ/mol) | kind |
|---|---|---|
| C[C@H](F)[C@]1(C)NC1=C=NO | 207 ± 3 |  |
| C=CF.CC(N)=C=CN=O | 234 ± 3 |  |
| C[C-](F)C(C)([NH3+])C#CN=O | 300 ± 3 | [1,3] hydrogen shift |
| C[C@H](F)[C@]1(C)N/C1=C/N=O | 338 ± 3 |  |


Start: C=N[C@H](Br)O[C@H](C)C(C)C

| product | barrier (kJ/mol) | kind |
|---|---|---|
| CC(C)C(C)O/C=N\CBr | 132 ± 3 | [1,3] shift of a group |
| C=NC=O.CC(C)C(C)Br | 203 ± 3 |  |
| C[C@H]1O[C@@H](Br)NCC1(C)C | 382 ± 3 |  |
| CC(C)[C@H]1CCN[C@H](Br)O1 | 393 ± 3 |  |


Start: C=C/C=C(\S)C(C)(C)O

| product | barrier (kJ/mol) | kind |
|---|---|---|
| C/C=C\C(=S)C(C)(C)O | 107 ± 3 | [1,5] hydrogen shift |
| CC(C)(O)C1C=CCS1 | 195 ± 3 |  |
| C/C=C/C(=S)C(C)(C)O | 221 ± 3 | [1,5] hydrogen shift |
| CC(C)(O)C(=S)C1CC1 | 231 ± 9 |  |
| C=C=CC(S)=C(C)C.O | 403 ± 3 | loss of water |


Start: BCC(C)=C=CC(O)O

| product | barrier (kJ/mol) | kind |
|---|---|---|
| BCC(C)C#C.O=CO | 172 ± 3 | loss of formic acid |
| BCC(C)=C=CC=O.O | 189 ± 3 | loss of water |
| BCC(C)=C=C=CO.O | 298 ± 3 | loss of water |
| BCC(C)=C=C.O=CO | 301 ± 3 | loss of formic acid |


Start: F[B-](F)(F)[N+]#CCc1ccccc1

| product | barrier (kJ/mol) | kind |
|---|---|---|
| FB(F)/N=C(\F)Cc1ccccc1 | 169 ± 4 | [1,3] shift of a group |
| F[B-](F)(F)[N+]1=C2C[C@@]23C=C[C@@H]1C=C3 | 341 ± 4 |  |
| C#CCc1cccc[n+]1[B-](F)(F)F | 537 ± 4 |  |


Start: C=C(C)/C(=C\O)OC

| product | barrier (kJ/mol) | kind |
|---|---|---|
| COC(C=O)=C(C)C | 98 ± 1 | [1,5] hydrogen shift |
| COC1=C(C)CC1O | 210 ± 2 | ring closure (ring of 4) |
| C=O.CC(C)=C=CO | 269 ± 1 | loss of formaldehyde |
| CC(C)=C1OCC1O | 269 ± 8 |  |
| C.C=C=C(C=O)OC | 332 ± 2 | loss of methane |


Start: CB1CC(=O)C1.CC1OC=CO1

| product | barrier (kJ/mol) | kind |
|---|---|---|
| CB1C=C(O[C@H]2CO[C@@H](C)O2)C1 | 136 ± 4 | addition |
| CB(CC(C)=O)C1(C)OC=CO1 | 137 ± 4 |  |
| CB1CC(=O)[C@H]2O[C@H](C)O[C@H]2C1 | 195 ± 4 |  |
| CB1CC(O)(C2(C)OC=CO2)C1 | 330 ± 4 | addition |


Start: C[C@H]1OC[C@]1(N)S

| product | barrier (kJ/mol) | kind |
|---|---|---|
| CC1OCC1=N.S | 196 ± 2 | loss of hydrogen sulfide |
| COC(C)C(=N)S | 259 ± 9 |  |
| CCOCC(N)=S | 263 ± 2 |  |
| C=CC(N)(S)CO | 275 ± 2 |  |
| C/C=C(\N)S.C=O | 276 ± 2 | retro-[2+2] cycloaddition |
| C=C(N)S.CC=O | 284 ± 2 | retro-[2+2] cycloaddition |